Calculated reactions (gas phase, no zero-point energy; relative to separate molecules; from a machine-learned potential, ±0.8 kcal/mol)

# CN.COC(=O)/C=C/C1CO1
→ CN[C@H](CC(=O)OC)[C@@H]1CO1: barrier 35 kcal/mol  (addition)
→ CNC(=O)/C=C/C1CO1.CO: barrier 39 kcal/mol
→ CN[C@H](/C=C(/O)OC)[C@H]1CO1: barrier 53 kcal/mol  (addition)
→ CO/C(O)=C/[C@H](CN)[C@H]1CO1: barrier 59 kcal/mol  (addition)
→ CO[C@](O)(/C=C/[C@H]1CO1)CN: barrier 85 kcal/mol  (addition)